Lowest calculated barriers found (gas phase, no zero-point energy; products apart; closed-shell steps only; machine-learned potential)

reaction, reaction energy, barrier (kcal/mol)
O=C=C(CCl)C(Cl)CO>>Cl.O=C1OCC=C1CCl  -17.2 ± 0.6  22.2 ± 0.7
O=C=C(CCl)C(Cl)CO>>C=C(C(=O)Cl)C(Cl)CO  -7.5 ± 0.6  37.5 ± 0.6
O=C=C(CCl)C(Cl)CO>>OC1=C(CCl)C(Cl)CO1  -11.4 ± 0.6  46.0 ± 0.7
O=C=C(CCl)C(Cl)CO>>O=C1OC[C@@H](Cl)[C@@H]1CCl  -29.8 ± 0.6  51.6 ± 0.6
O=C=C(CCl)C(Cl)CO>>C=O.O=C/C(=C\Cl)CCl  21.9 ± 0.6  66.1 ± 0.6
O=C=C(CCl)C(Cl)CO>>O/C=C/Cl.OC#CCCl  58.8 ± 0.6  80.5 ± 0.7
Cc1ccnnc1N>>Cc1ccn[nH]c1=N  6.1 ± 0.6  46.6 ± 0.6
Cc1ccnnc1N>>C[C@@]12[C@H]3[C@@H]1N=N[C@]32N  63.7 ± 0.6  87.5 ± 0.6
Cc1ccnnc1N>>CC1C=CN=NC1=N  35.5 ± 0.6  88.2 ± 0.6
Cc1ccnnc1N>>[C-]#[N+]/N=C(/N)C(=C)C  47.1 ± 0.6  106.2 ± 2.1
C[C@@H](C=S)[Si@](N)(O)ON>>CC(C=S)O[Si](N)(N)O  -56.2 ± 0.6  44.7 ± 2.2
C[C@@H](C=S)[Si@](N)(O)ON>>C/C(=C/S)[Si](N)(O)ON  2.0 ± 0.6  56.0 ± 0.6
C[C@@H](C=S)[Si@](N)(O)ON>>CCC=S.NO[Si](N)=O  40.0 ± 0.6  61.3 ± 0.6
CCOC1(C)CNSNC1>>CCOC1(C)CN[NH+]([S-])C1  29.6 ± 0.7  58.8 ± 2.1
CCOC1(C)CNSNC1>>C=C1CNSNC1.CCO  24.6 ± 0.7  73.6 ± 0.7
CCOC1(C)CNSNC1>>C=NSNC[C-](C)[OH+]CC  86.3 ± 0.7  101.5 ± 0.7